Computed reactant, transition state and product (gas phase, no zero-point energy; ±0.6 kcal/mol)

COC(N)(OCN)PCl → COC(N)P(Cl)OCN

Reactant (Å):
C 2.14 -0.62 0.32
O 1.41 0.27 -0.51
C 0.21 0.81 -0.04
N 0.20 2.17 -0.46
O -0.90 0.15 -0.61
C -0.94 -1.28 -0.47
N -2.17 -1.79 -0.96
P 0.07 0.70 1.87
Cl -1.57 1.92 2.10
H 1.56 -1.48 0.63
H 2.98 -0.96 -0.28
H 2.54 -0.11 1.20
H 0.46 2.19 -1.45
H -0.73 2.55 -0.38
H -0.84 -1.54 0.59
H -0.12 -1.72 -1.03
H -2.28 -1.57 -1.94
H -2.95 -1.39 -0.47
H 1.05 1.69 2.08

Transition state (Å), 30.0 kcal/mol above it:
C 2.35 -0.48 0.07
O 1.83 0.65 -0.64
C 0.73 1.20 -0.18
N 0.32 2.23 -0.88
O -0.88 -0.16 -0.31
C -1.06 -1.54 -0.19
N -2.45 -1.95 -0.17
P -0.11 0.69 1.38
Cl -1.78 1.94 1.41
H 1.61 -1.27 0.08
H 3.24 -0.78 -0.48
H 2.62 -0.19 1.09
H 0.66 2.35 -1.82
H -0.56 2.64 -0.62
H -0.60 -1.91 0.74
H -0.59 -2.05 -1.03
H -2.91 -1.60 -1.00
H -2.92 -1.51 0.61
H 0.60 1.74 2.11

Product (Å), at -23.1 kcal/mol:
C 3.03 0.10 0.57
O 2.06 0.39 -0.42
C 0.97 1.13 0.08
N 0.42 1.89 -1.00
O -0.90 -0.57 -0.51
C -1.75 -1.75 -0.49
N -3.11 -1.49 -0.21
P -0.18 -0.13 0.87
Cl -1.52 1.27 1.66
H 2.61 -0.48 1.39
H 3.81 -0.49 0.08
H 3.47 1.02 0.96
H -0.26 2.55 -0.64
H -0.06 1.27 -1.64
H -1.35 -2.45 0.24
H -1.65 -2.17 -1.49
H -3.52 -0.86 -0.88
H -3.24 -1.10 0.72
H 1.30 1.82 0.87

Changing bonds at start, saddle and product (Å; atoms numbered as listed): C3-O5 1.41, 2.11, 2.60; P8-H19 1.41, 1.46, 2.44; C3-H19 2.44, 2.36, 1.10; O5-P8 2.71, 2.04, 1.61


C=C[C@]1(C)C[C@H](Cl)[C@@H]1C → C=CC(Cl)C/C(C)=C/C

Reactant (Å):
C 0.51 -2.51 -0.42
C 0.77 -1.22 -0.23
C -0.16 -0.08 -0.50
C -1.47 -0.51 -1.13
C 0.57 1.09 -1.22
C 0.73 1.83 0.12
Cl 2.37 1.70 0.81
C -0.31 0.87 0.74
C -0.14 0.34 2.14
H 1.25 -3.26 -0.20
H -0.45 -2.86 -0.79
H 1.75 -0.94 0.14
H -2.10 0.36 -1.30
H -2.02 -1.19 -0.48
H -1.31 -1.01 -2.08
H 1.49 0.85 -1.74
H -0.10 1.63 -1.89
H 0.49 2.89 0.15
H -1.28 1.37 0.65
H -0.91 -0.41 2.35
H -0.24 1.14 2.87
H 0.83 -0.13 2.28

Transition state (Å), 48.9 kcal/mol above it:
C 0.22 -2.10 0.56
C 0.72 -1.21 -0.40
C -0.05 -0.17 -0.90
C -1.45 -0.39 -1.40
C 0.67 1.12 -1.31
C 0.82 1.73 0.09
Cl 2.45 1.44 0.76
C -0.26 0.93 0.82
C -0.14 0.20 2.00
H 0.89 -2.84 0.98
H -0.81 -2.43 0.50
H 1.80 -1.05 -0.39
H -2.05 0.53 -1.35
H -1.97 -1.16 -0.83
H -1.43 -0.70 -2.45
H 1.61 0.97 -1.83
H 0.03 1.75 -1.93
H 0.68 2.80 0.15
H -1.25 1.29 0.56
H 0.05 -1.12 1.51
H -1.03 0.09 2.62
H 0.79 0.24 2.55

Product (Å), at -1.0 kcal/mol:
C 0.76 -2.92 -0.21
C 1.00 -1.49 -0.56
C 0.09 -0.52 -0.74
C -1.40 -0.73 -0.65
C 0.56 0.87 -1.06
C 0.69 1.83 0.13
Cl 2.00 1.29 1.21
C -0.60 2.06 0.86
C -0.82 1.92 2.17
H 1.25 -3.58 -0.92
H -0.29 -3.18 -0.17
H 2.04 -1.21 -0.66
H -1.82 -0.19 0.20
H -1.66 -1.78 -0.56
H -1.88 -0.34 -1.55
H 1.53 0.84 -1.56
H -0.14 1.34 -1.76
H 1.03 2.79 -0.26
H -1.41 2.38 0.22
H 1.19 -3.14 0.77
H -1.79 2.12 2.58
H -0.03 1.59 2.84

Bond lengths, start to saddle to product (Å; atoms in order): C3-C8 1.57, 2.05, 3.12; C9-H20 1.09, 1.42, 5.62; C1-H20 3.76, 1.38, 1.09